Partners for CC(=O)OC(C)=O: lowest calculated barriers found (electronic energies, gas phase; relative to separate molecules; closed-shell steps only; from a machine-learned potential)

barrier and reaction energy in kcal/mol
cyclopentadiene → CC(=O)O[C@]1(C)O[C@H]2C=C[C@@H]1C2   29.1 ± 0.5   -3.7 ± 0.5
phosphoric acid → CC(=O)OC(C)(O)OP(=O)(O)O   1.4 ± 0.8   -11.2 ± 0.8
trimethylphosphine → CC(=O)OC(C)(O)CP(C)C   77.3 ± 0.8   -11.1 ± 0.8
vinyl alcohol → CC(=O)OC(C)(O)CC=O   18.1 ± 0.4   -19.9 ± 0.4
2-methoxybutadiene → C=C(CCOC(=C)OC(C)=O)OC   44.7 ± 0.5   +5.5 ± 0.5
formonitrile oxide → CC(=O)OC1(C)OC=NO1   16.9 ± 0.7   -32.4 ± 0.7
nitrone → CC(=O)OCN(C)OC(C)=O   13.8 ± 0.8   -23.0 ± 0.8
1,3-butadiene → C=CC(CC(C)=O)OC(C)=O   40.7 ± 0.5   -15.4 ± 0.4